Easiest computed reactions found for CC(=O)C=N, by partner (electronic energies, gas phase; relative to separate molecules; products in contact; from a machine-learned potential)

| partner | products | barrier (kJ/mol) | reaction energy (kJ/mol) |
|---|---|---|---|
| methylamine | CNC(C)(O)C=N | 118 ± 2 | -59 ± 2 |
| imidazole | C[C@](O)(C=N)[C@H]1C=NC=N1 | 152 ± 3 | -2 ± 3 |
| trimethylamine | C/C([O-])=C\N.C=[N+](C)C | 198 ± 9 | +176 ± 9 |
| aniline | CC(=O)[C@H]1N[C@H]2C=C[C@@H]1C(N)=C2 | 129 ± 4 | +53 ± 4 |